Easiest reactions found, calculated (gas phase, electronic energies; reactants and products apart; closed-shell steps only; machine-learned potential)

product, barrier, reaction energy (kcal/mol)

From C=CNC(C=C)NC(C)=O
C=C/C=N\C=C.CC(=N)O	34.5 ± 0.7	+24.9 ± 0.7
C/C=C/NC(C)=O.C=C=N	59.7 ± 0.7	+18.0 ± 0.7
C=C=CNC(C)=O.CC=N	61.3 ± 0.7	+27.0 ± 0.7
CC(=O)NC1=CCCCN1	70.0 ± 0.7	-25.8 ± 0.7
C=C.C=C/N=C/NC(C)=O	95.4 ± 0.7	+20.9 ± 0.7  (loss of ethylene)
From NC(Cl)CF.OC1=NCC=C1
NC(Cl)CF.O=C1C=CCN1	17.2 ± 0.8	-10.1 ± 0.8  (hydrogen shift, carried by another molecule)
From CP1[C@@H](Br)C(=O)CC[C@]1(C)Cl
C=C1CCC(=O)C(Br)P1C.Cl	43.6 ± 0.8	+19.7 ± 0.8  (loss of hydrogen chloride)
CC1(C)CCC(=O)C(Br)P1Cl	51.9 ± 0.8	-13.5 ± 0.8
C=PC(C)(Cl)CC/C(O)=C\Br	53.3 ± 0.8	+40.1 ± 0.8
CC1=CCC(=O)C(Br)P1C.Cl	53.5 ± 0.8	+17.1 ± 0.8  (loss of hydrogen chloride)
C[C@@H]1C(=O)CC[C@](C)(Cl)P1Br	59.6 ± 0.8	-16.9 ± 0.8
CCC(C)(Cl)P(C)C(Br)=C=O	85.8 ± 0.8	+24.0 ± 0.8
CP(CBr)C(C)(Cl)CC=C=O	94.8 ± 0.8	+25.8 ± 0.8
From N#C[C@@]1(N)C[C@@H]1O
N=C=C(N)CC=O	57.4 ± 0.6	+11.9 ± 0.5
CC(O)C(=N)C#N	59.1 ± 2.1	-12.4 ± 0.5
C=CC(=N)C#N.O	59.6 ± 0.6	+1.1 ± 0.5  (loss of water)
C/C(O)=C(/N)C#N	59.9 ± 2.1	-21.3 ± 0.5
CC(N)(C#N)C=O	66.7 ± 0.5	-14.1 ± 0.5